Easiest reactions found, calculated (electronic energies, gas phase; products apart)

{"reactant": "CC1=CSC[C@]1(C)O[C@H](F)Cl", "reactions_kj_mol": [{"product": "CC1=C(C)C(Cl)SC1.O=CF", "reaction_energy": -5, "barrier": 119, "error": 3}, {"product": "Cc1cscc1C.OC(F)Cl", "reaction_energy": -19, "barrier": 149, "error": 3}, {"product": "CC1=C(C)CSC1.O=C(F)Cl", "reaction_energy": 1, "barrier": 153, "error": 3}, {"product": "C[C@]1(O[C@H](F)Cl)C[C@]1(C)C=S", "reaction_energy": 112, "barrier": 303, "error": 9, "type": "[1,3] shift of a group"}, {"product": "CC/C(OC(F)Cl)=C(/C)C=S", "reaction_energy": 77, "barrier": 348, "error": 3}]}